Calculated barriers (electronic energies, gas phase; relative to separate molecules; closed-shell steps only)

reaction, barrier (kcal/mol)
C=P.CCS -> CCSPC | 28.3 ± 0.3
C=P.CCS -> CCSCP | 45.9 ± 0.3
C=P.CCS -> CPC(C)S | 65.7 ± 0.4
C=P.CCS -> PCCCS | 68.2 ± 0.4
O=NCC1N=CCN1 -> C=NOC1CNC=N1 | 27.4 ± 0.6
O=NCC1N=CCN1 -> [O-]NCC1N=CC=[NH+]1 | 33.5 ± 0.6
O=NCC1N=CCN1 -> [O-]NCC1=[NH+]CC=N1 | 42.5 ± 0.6
O=NCC1N=CCN1 -> NC/C=N\C=C\N=O | 49.3 ± 0.6
O=NCC1N=CCN1 -> N=CC/N=C\CN=O | 60.0 ± 0.6
O=NCC1N=CCN1 -> O/N=C/C1N=CCN1 | 62.2 ± 0.6
CS.c1cc[nH]c1 -> CSC1C=CCN1 | 39.1 ± 0.5
CS.c1cc[nH]c1 -> CSC1C=CNC1 | 45.1 ± 0.5
CS.c1cc[nH]c1 -> CSC1CC=CN1 | 45.6 ± 0.5
CS.c1cc[nH]c1 -> SCC1C=CCN1 | 65.0 ± 0.5
C=CO.CS(=O)CS -> [CH2-][S+](CS)OC(C)O | 52.6 ± 0.6
C=CO.CS(=O)CS -> C[S+]([CH-]S)OCCO | 67.7 ± 0.6
NC1CCN(C(=O)O)S1 -> NC1CCNS1.O=C=O | 39.4 ± 0.6
NC1CCN(C(=O)O)S1 -> N=CCCN(S)C(=O)O | 44.4 ± 0.6
NC1CCN(C(=O)O)S1 -> OC1(O)NC2CCN1S2 | 52.1 ± 0.7
NC1CCN(C(=O)O)S1 -> N.O=C(O)N1CC=CS1 | 68.5 ± 0.7
NC1CCN(C(=O)O)S1 -> N/C=C/C[NH+]([S-])C(=O)O | 77.1 ± 0.6
NC1CCN(C(=O)O)S1 -> CCN(SC=N)C(=O)O | 103.5 ± 0.6
C1=CNOC1.O=CP(Cl)#[N+][S-] -> O=CP(Cl)NSC1C=NOC1 | -0.8 ± 2.1
C1=CNOC1.O=CP(Cl)#[N+][S-] -> O[C@@H]([C@H]1C=NOC1)P(Cl)#[N+][S-] | 16.0 ± 2.1
C1=CNOC1.O=CP(Cl)#[N+][S-] -> OC(N1C=CCO1)P(Cl)#[N+][S-] | 21.1 ± 2.1
C=CO.COc1ccc(CS)cc1 -> COC1=CC=C(CS)C(CC=O)C1 | 41.0 ± 0.9
C=CO.COc1ccc(CS)cc1 -> COC1=C[C@@H]([C@H](C)O)/C(=C\S)C=C1 | 42.9 ± 0.9
C=CO.COc1ccc(CS)cc1 -> COC1=CCC(CS)(CC=O)C=C1 | 44.2 ± 0.9
C=CO.COc1ccc(CS)cc1 -> COC1=CC(CC=O)C(CS)=CC1 | 52.4 ± 0.9
CN1CC=CC1.CNC#CNN -> CN=C=C(NN)C1CCN(C)C1 | 21.0 ± 0.9
CN1CC=CC1.CNC#CNN -> CNC(=C=NN)C1CCN(C)C1 | 23.1 ± 0.9
CCOC(F)(F)Br -> C=C.OC(F)(F)Br | 61.6 ± 0.5
CCOC(F)(F)Br -> CCBr.O=C(F)F | 63.3 ± 0.6
CCOC(F)(F)Br -> CCF.O=C(F)Br | 67.7 ± 0.5
CCOC(F)(F)Br -> C/C=[O+]/[C-](F)Br.F | 78.5 ± 0.6
CCOC(F)(F)Br -> CCO[C-](F)[Br+]F | 83.3 ± 0.5
C=CC(=C)OC.NCCS -> CO/C(C)=C\CSCCN | 47.2 ± 0.7
C=CC(=C)OC.NCCS -> CO/C(C)=C/CC(N)CS | 51.6 ± 2.1
C=CC(=C)OC.NCCS -> C=C(CCSCCN)OC | 52.5 ± 0.8
C=CC(=C)OC.NCCS -> C=CC(C)(NCCS)OC | 58.6 ± 0.7
C=CC(=C)OC.NCCS -> C=C(CCC(N)CS)OC | 82.0 ± 0.9
C=CCS.NO -> CC(CS)ON | 47.3 ± 0.4
C=CCS.NO -> NOCCCS | 52.5 ± 0.4
C=CCS.NO -> ONCCCS | 54.4 ± 0.4
C=COC.CP(C)CS -> COC(C)SCP(C)C | 37.5 ± 0.6
C=COC.CP(C)CS -> COCCSCP(C)C | 54.3 ± 0.8
C=COC.CP(C)CS -> CO[C@@H](C)[C@H](S)P(C)C | 75.7 ± 0.7
C=COC.CP(C)CS -> C=CCP(C)CS.CO | 94.2 ± 0.6